[1,3] hydrogen shift: 10 computed examples (gas phase, no zero-point energy; closed-shell steps only; ±2 kJ/mol)

(reaction energy; kJ/mol)
OC(=S)[C@]12CO[C@H](C1)NN2 | O=C(S)[C@]12CO[C@H](C1)NN2 | -6
C/N=C(\C)C(Cl)Cl | CNC(C)=C(Cl)Cl | +16
CC(C)C/C=C/S | CC(C)CCC=S | -5
C[C@]12C(=O)[C@@H]1[C@H]2N | C[C@]12C([O-])=C1[C@H]2[NH3+] | +227
CCNC1(C)CC=C1C | CC[NH2+]C1(C)C=C[C-]1C | +268
CC(=O)C(C)N(C)C | C=C(O)C(C)N(C)C | +34
CC(CCCO)C(=N)N | CC(CCCO)=C(N)N | +39
OB(O)CC(=[OH+])O[B-](F)(F)F | OB(O)/C=C(/O)[OH+][B-](F)(F)F | +96
COCC(=O)CNN | CO/C=C(/O)CNN | +48
COCO/N=C(/C)F | C=C(F)NOCOC | +77